Calculated reactions (gas phase, no zero-point energy; from a machine-learned potential, ±3 kJ/mol)

CC(C)=C(Br)[C:1]1=C[O:2][CH2:3]C1>>CC(C)=C(Br)[C:1]1(C=[O:2])C[CH2:3]1
broken O2-C3; formed C1-C3
ΔE 23 kJ/mol, barrier 222 kJ/mol

CC(=C(Br)[C:2]1=COC[CH2:3]1)[CH3:1]>>CC(C(Br)=[C:2]=COC[CH3:3])=[CH2:1]
broken C1-H4, C2-C3; formed C3-H4
ΔE 125 kJ/mol, barrier 370 kJ/mol